Calculated start, saddle point and product (gas phase, electronic energies; from a machine-learned potential, ±2 kJ/mol)

C=C(C)CC(S)CC → C=C(C)C.CCC=S

22
reactant, positions in Å
C -1.482 0.437 -2.352
C -1.383 0.522 -1.022
C -2.259 1.451 -0.234
C -0.393 -0.337 -0.283
C 0.802 0.413 0.329
S 0.415 1.231 1.914
C 2.043 -0.476 0.436
C 1.866 -1.714 1.303
H -2.190 1.042 -2.899
H -0.861 -0.241 -2.922
H -3.006 1.914 -0.876
H -2.769 0.910 0.566
H -1.676 2.232 0.251
H 0.009 -1.069 -0.988
H -0.902 -0.902 0.502
H 1.048 1.255 -0.322
H -0.086 0.156 2.532
H 2.867 0.125 0.820
H 2.312 -0.782 -0.579
H 1.086 -2.368 0.914
H 1.609 -1.445 2.327
H 2.789 -2.289 1.336

22
transition state, 315 kJ/mol above the reactant
C -1.469 0.317 -2.212
C -1.509 0.370 -0.876
C -2.376 1.329 -0.116
C -0.646 -0.517 -0.069
C 0.883 0.573 0.520
S 0.691 1.272 2.176
C 2.063 -0.345 0.298
C 2.127 -1.537 1.238
H -2.089 0.967 -2.814
H -0.826 -0.384 -2.728
H -2.944 1.964 -0.791
H -3.073 0.788 0.526
H -1.769 1.957 0.541
H -0.070 -1.245 -0.627
H -1.176 -1.009 0.757
H 0.716 1.295 -0.269
H -0.144 0.164 1.075
H 2.937 0.291 0.452
H 2.080 -0.670 -0.746
H 1.281 -2.210 1.087
H 2.113 -1.202 2.271
H 3.038 -2.107 1.062

22
product, 63 kJ/mol relative to the reactant
C -1.050 0.237 -1.990
C -1.575 -0.037 -0.794
C -2.529 0.892 -0.110
C -1.245 -1.295 -0.049
C 1.219 1.278 0.670
S 0.681 1.531 2.174
C 2.089 0.152 0.212
C 2.498 -0.849 1.275
H -1.301 1.147 -2.519
H -0.367 -0.448 -2.475
H -2.724 1.780 -0.709
H -3.479 0.391 0.085
H -2.128 1.207 0.856
H -0.535 -1.914 -0.594
H -2.148 -1.882 0.128
H 0.934 1.974 -0.116
H -0.825 -1.057 0.931
H 2.969 0.604 -0.257
H 1.553 -0.339 -0.606
H 1.625 -1.326 1.719
H 3.044 -0.364 2.081
H 3.130 -1.620 0.839

Changing bonds at start, saddle and product (Å; atoms numbered as listed): C4–C5 1.54, 1.97, 3.63; S6–H17 1.34, 1.77, 3.24; C4–H17 2.87, 1.42, 1.09


OC1C=C(S)NCC1 → OC1C=C([S-])[NH2+]CC1 ([1,3] hydrogen shift)

17
reactant, positions in Å
O 0.837 2.178 0.586
C 0.313 1.348 -0.461
C -1.065 0.858 -0.145
C -1.301 -0.439 0.131
S -2.950 -1.059 0.175
N -0.307 -1.371 0.367
C 1.064 -0.876 0.345
C 1.254 0.181 -0.730
H 0.367 1.953 1.390
H 0.275 1.989 -1.343
H -1.891 1.554 -0.169
H -2.780 -1.828 1.258
H -0.467 -2.261 -0.075
H 1.729 -1.725 0.208
H 1.289 -0.434 1.319
H 2.279 0.549 -0.728
H 1.037 -0.245 -1.713

17
transition state, 139 kJ/mol above the reactant
O 0.787 2.212 0.444
C 0.335 1.279 -0.546
C -1.103 0.932 -0.295
C -1.498 -0.287 0.090
S -2.955 -1.016 0.676
N -0.527 -1.387 0.244
C 0.846 -0.938 0.524
C 1.247 0.056 -0.555
H 0.208 2.131 1.205
H 0.438 1.799 -1.500
H -1.826 1.737 -0.325
H -1.533 -1.878 0.938
H -0.548 -1.946 -0.606
H 1.500 -1.807 0.550
H 0.845 -0.471 1.508
H 2.271 0.392 -0.403
H 1.195 -0.437 -1.530

17
product, 72 kJ/mol relative to the reactant
O 0.819 2.019 0.632
C 0.289 1.266 -0.473
C -1.142 0.889 -0.252
C -1.594 -0.319 0.148
S -3.111 -0.971 0.487
N -0.515 -1.389 0.316
C 0.890 -0.931 0.479
C 1.193 0.057 -0.623
H 0.077 2.425 1.084
H 0.367 1.883 -1.372
H -1.891 1.658 -0.387
H -0.857 -1.931 1.111
H -0.613 -2.005 -0.489
H 1.536 -1.806 0.461
H 0.958 -0.444 1.448
H 2.232 0.375 -0.552
H 1.045 -0.406 -1.602

Changing bonds at start, saddle and product (Å; atoms numbered as listed): S5–H12 1.34, 1.68, 2.53; N6–H12 2.67, 1.32, 1.02


OC(=C=S)C1=CN1 → [NH-]C=C=C(O)C#[S+] (ring opening)

10
reactant, positions in Å
O -1.559 0.950 0.923
C -0.240 0.846 0.560
C 0.632 1.803 0.860
S 1.684 2.904 1.157
C 0.145 -0.320 -0.159
C 0.823 -1.293 -0.646
N -0.683 -1.490 -0.643
H -1.948 0.079 0.775
H 1.699 -1.870 -0.857
H -1.019 -1.255 -1.580

10
transition state, 43 kJ/mol above the reactant
O -1.637 1.615 0.013
C -0.408 1.020 0.156
C 0.566 1.614 0.849
S 1.744 2.236 1.640
C -0.087 -0.221 -0.397
C 0.759 -1.209 -0.531
N -0.082 -2.030 0.211
H -2.206 0.976 -0.423
H 1.792 -1.374 -0.807
H -0.909 -2.274 -0.322

10
product, -87 kJ/mol relative to the reactant
O -1.725 1.821 -0.483
C -0.696 1.005 -0.157
C 0.160 1.250 0.888
S 1.228 1.074 1.984
C -0.332 -0.174 -0.669
C 0.730 -1.099 -0.433
N 0.814 -1.957 0.523
H -2.177 1.406 -1.228
H 1.531 -1.087 -1.169
H -0.000 -1.885 1.135

Changing bonds at start, saddle and product (Å; atoms numbered as listed): C5–N7 1.51, 1.91, 2.43